Lowest calculated barriers found (gas phase, electronic energies; relative to separate molecules; machine-learned potential, ±0.8 kcal/mol)

**C=C(C)C(=O)Br.C=C(C)P(C)F**
* C=C(CCC(C)C(=O)Br)P(C)F, barrier 24.1 kcal/mol; ΔE = -21.0 kcal/mol
* C=C(CCC(C)P(C)F)C(=O)Br, barrier 27.7 kcal/mol; ΔE = -20.3 kcal/mol
* C=C(CC(C)(C)C(=O)Br)P(C)F, barrier 31.0 kcal/mol; ΔE = -22.6 kcal/mol
* C=C(CC(C)(C)P(C)F)C(=O)Br, barrier 31.6 kcal/mol; ΔE = -20.1 kcal/mol
* C/C(=C(/O)Br)[C@@H]1C[C@]1(C)P(C)F, barrier 57.9 kcal/mol; ΔE = -0.2 kcal/mol
* C=C(C)P(F)CCC(C)C(=O)Br, barrier 78.1 kcal/mol; ΔE = -21.8 kcal/mol